Lowest calculated barriers found (gas phase, no zero-point energy; reactants and products apart; closed-shell steps only; from a machine-learned potential)

product, barrier, reaction energy (kJ/mol)

FC#CC12CN1N2
C=NC(=N)C#CF	96 ± 2	-216 ± 2
C=C(C#CF)N=N	162 ± 9	-133 ± 2
FC#C[C-]1CN=[NH+]1	179 ± 9	-14 ± 2  (ring opening)
FC#CC12[CH-]N1[NH2+]2	273 ± 2	249 ± 2  (hydrogen shift)

C=C(C)OC(Cl)C(=N)O
C=C(C)OC(Cl)C(N)=O	167 ± 3	-44 ± 3  ([1,3] hydrogen shift)
CC(=O)CN/C(O)=C/Cl	217 ± 3	-10 ± 3  ([3,3] sigmatropic shift)
C[C@@H]1CNC(=O)[C@H](Cl)O1	269 ± 3	-85 ± 3
CC1(C)N=C(O)C(Cl)O1	284 ± 3	-86 ± 3
C=C(C)OC(Cl)C#N.O	305 ± 3	74 ± 3  (loss of water)
C#CC.N=C(O)C(O)Cl	329 ± 3	133 ± 3
C[C@@H]1COC(=N)[C@@H](Cl)O1	359 ± 3	-15 ± 3

C/C=C1\C[C@@H](C)[C@@H]1CS
C=S.CCC1=CC(C)C1	185 ± 3	132 ± 3
CC[C@@]12C[C@@H](C)[C@@H]1CS2	228 ± 9	-14 ± 3
C/C=C/CS.C=C=CC	290 ± 3	139 ± 3  (retro-[2+2] cycloaddition)
C=C1/C(=C/C)CC1C.S	305 ± 3	82 ± 3  (loss of hydrogen sulfide)

C=C(S)NOC(C)CC
CC(=N)S.CCC(C)=O	126 ± 3	-164 ± 3
C=C([S-])[NH2+]OC(C)CC	137 ± 3	84 ± 3  ([1,3] hydrogen shift)
CCC(C)ONC(C)=S	192 ± 3	-61 ± 3  ([1,3] hydrogen shift)
CCC(C)O/N=C(/C)S	219 ± 3	-75 ± 3  ([1,3] hydrogen shift)
C=C=S.CCC(C)ON	356 ± 3	102 ± 3

BrCN1CC1.CC(=O)NPO
CC(=O)NPOCCNCBr	235 ± 3	-111 ± 3

C=C[C@@H]1N2C[C@@]12C
C=C/C=C(\C)N=C	132 ± 2	-108 ± 2
C=C/C=N\C(=C)C	172 ± 2	-110 ± 2
C=C1CN1/C=C/C	273 ± 2	7 ± 2
C=CC1NCC1=C	288 ± 2	-37 ± 2